Loss of ethane: 10 computed examples (gas phase, no zero-point energy; products apart; closed-shell steps only; from a machine-learned potential)

(reaction energy, barrier; kJ/mol)
CCOCC#CO → CC.O=CC#CO: +13 ± 1, 371 ± 1
CCOCC=O → CC.O=CC=O: +33 ± 1, 360 ± 1
CCC(N)(CO)NC → CC.CNC(=N)CO: +33 ± 2, 380 ± 2
C=C/C(=C/CC)CCC → C=CC(=C)/C=C\C.CC: +97 ± 2, 333 ± 9
CC[Si]1(C)NCC(N)=C1CS → C=[Si]1NCC(N)=C1CS.CC: +209 ± 3, 363 ± 3
CCC(C)(O)N=C=O → CC.CC(=O)N=C=O: +28 ± 2, 371 ± 2
CC[Si]1(C)C=NCC1 → CC.C[Si]1=CN=CC1: +202 ± 2, 331 ± 2
CC[Si]1(C)C=NCC1 → CC.C[Si]1=CCN=C1: +204 ± 2, 393 ± 2
CC/C(O)=C(\CC)OC → CC.CCC(=C=O)OC: +123 ± 2, 409 ± 2
CCP(C)S → CC.CP=S: +77 ± 1, 256 ± 2